Computed reactions and their energies (electronic energies, gas phase; reactants and products apart)

Reactions of C=C=C1C=CC1C
  C=C=C=C/C=C/C   reaction energy -4.4 ± 0.3 kcal/mol
  C=C/C=C\C#CC   reaction energy -15.1 ± 0.3 kcal/mol
  C=C1[C@@H]2C(C)=C[C@H]12   reaction energy 14.5 ± 0.3 kcal/mol

Reactions of C=NC(C)(S)Br.CC#CC(C)=O
  C=C=C(CNC(C)(S)Br)C(C)=O   reaction energy -26.2 ± 0.8 kcal/mol
  C=NC(C)(Br)SC(C)=C=C(C)O   reaction energy -12.4 ± 0.8 kcal/mol
  C=C(C#CC)OCNC(C)(S)Br   reaction energy -3.5 ± 0.8 kcal/mol
  C=NC(C)(Br)S/C(C)=C/C(C)=O   reaction energy -35.8 ± 0.8 kcal/mol
  C=NC(C)(Br)S/C(=C/C)C(C)=O   reaction energy -36.7 ± 0.8 kcal/mol
  C#CC.C=NC(C)(Br)SC(C)=O   reaction energy -3.6 ± 0.8 kcal/mol
  CC(O)=C=C(C)/C=N/C(C)(S)Br   reaction energy -21.1 ± 0.8 kcal/mol